Calculated reaction path (gas phase, no zero-point energy; ±0.03 eV)

CNN(O)C(=O)CCCN → C[NH2+]N([O-])C(=O)CCCN ([1,3] hydrogen shift)

Start (Å)
C 3.29 -0.32 2.11
N 2.54 -0.74 0.93
N 1.17 -0.76 1.19
O 0.71 -2.08 1.38
C 0.37 0.04 0.37
O 0.86 1.02 -0.15
C -1.08 -0.33 0.29
C -1.88 0.65 -0.55
C -1.64 0.47 -2.05
N -2.37 1.39 -2.91
H 2.98 0.66 2.48
H 4.34 -0.29 1.85
H 3.15 -1.06 2.90
H 2.66 -0.05 0.19
H 1.23 -2.58 0.74
H -1.16 -1.35 -0.10
H -1.46 -0.39 1.31
H -2.95 0.50 -0.35
H -1.64 1.67 -0.27
H -1.91 -0.55 -2.34
H -0.58 0.58 -2.26
H -3.36 1.34 -2.72
H -2.08 2.34 -2.72

Saddle point (Å), 1.47 eV above the start
C 3.32 -0.51 2.04
N 2.43 -0.82 0.91
N 1.03 -0.79 1.28
O 0.79 -2.19 1.13
C 0.31 0.05 0.42
O 0.87 0.98 -0.13
C -1.16 -0.26 0.36
C -1.94 0.71 -0.51
C -1.70 0.50 -2.00
N -2.43 1.41 -2.88
H 3.19 0.53 2.33
H 4.34 -0.69 1.72
H 3.06 -1.16 2.86
H 2.57 -0.20 0.11
H 2.13 -1.95 0.74
H -1.24 -1.29 0.01
H -1.53 -0.28 1.39
H -3.00 0.59 -0.30
H -1.67 1.74 -0.25
H -1.99 -0.52 -2.27
H -0.64 0.60 -2.22
H -3.42 1.36 -2.70
H -2.14 2.36 -2.70

Product (Å), 1.03 eV from the start
C 3.08 -0.62 2.09
N 2.49 -0.77 0.75
N 1.05 -1.06 0.85
O 0.73 -2.11 1.54
C 0.35 -0.05 0.33
O 0.96 0.92 -0.20
C -1.14 -0.20 0.43
C -1.87 0.77 -0.49
C -1.71 0.42 -1.97
N -2.37 1.32 -2.90
H 2.72 0.32 2.50
H 4.16 -0.61 2.01
H 2.73 -1.45 2.69
H 2.43 0.12 0.19
H 2.90 -1.55 0.24
H -1.40 -1.23 0.22
H -1.41 -0.03 1.47
H -2.94 0.76 -0.24
H -1.50 1.78 -0.33
H -2.10 -0.59 -2.14
H -0.65 0.40 -2.21
H -3.35 1.40 -2.67
H -1.98 2.25 -2.80

Bond lengths, start to saddle to product (Å; atoms in order): O4-H15 0.97, 1.41, 2.59; N2-H15 2.27, 1.18, 1.02


COC(C)C=C=C=NSC → C=S.COC(C)/C=C/C#N

Start (Å)
C 0.78 -1.55 -1.77
O 0.08 -2.22 -0.75
C -0.43 -1.35 0.25
C -1.38 -2.15 1.10
C 0.71 -0.79 1.08
C 1.02 0.49 1.12
C 1.29 1.73 1.12
N 1.64 2.92 1.17
S 0.85 4.13 0.30
C -0.44 3.25 -0.59
H 1.09 -2.30 -2.49
H 1.65 -1.02 -1.38
H 0.12 -0.82 -2.27
H -0.95 -0.51 -0.23
H -2.18 -2.56 0.48
H -0.86 -2.98 1.57
H -1.82 -1.53 1.88
H 1.28 -1.52 1.65
H -0.96 4.00 -1.17
H -0.00 2.50 -1.25
H -1.13 2.77 0.10

Saddle point (Å), 1.02 eV above the start
C 0.63 -1.35 -2.15
O -0.02 -2.02 -1.09
C -0.48 -1.14 -0.08
C -1.43 -1.93 0.80
C 0.68 -0.62 0.73
C 0.91 0.66 0.94
C 1.73 1.55 1.56
N 2.04 2.67 1.84
S 0.65 3.97 0.92
C -0.40 2.89 0.12
H 0.97 -2.11 -2.84
H 1.49 -0.77 -1.80
H -0.06 -0.68 -2.66
H -1.00 -0.29 -0.54
H -2.25 -2.31 0.19
H -0.91 -2.77 1.25
H -1.83 -1.30 1.59
H 1.34 -1.38 1.15
H -0.35 2.88 -0.96
H 0.07 1.73 0.40
H -1.41 2.81 0.53

Product (Å), -0.82 eV from the start
C 0.96 -1.73 -1.91
O 0.38 -2.40 -0.81
C -0.25 -1.51 0.10
C -1.04 -2.37 1.07
C 0.77 -0.69 0.82
C 0.76 0.65 0.82
C 1.73 1.43 1.52
N 2.52 2.08 2.08
S -0.24 4.15 0.23
C -1.52 4.62 -0.64
H 1.37 -2.50 -2.56
H 1.76 -1.06 -1.60
H 0.21 -1.16 -2.46
H -0.92 -0.84 -0.45
H -1.77 -2.97 0.52
H -0.38 -3.04 1.60
H -1.57 -1.75 1.79
H 1.54 -1.23 1.36
H -1.44 4.84 -1.70
H 0.01 1.20 0.28
H -2.50 4.74 -0.19

Changing bonds at start, saddle and product (Å; atoms numbered as listed): N8-S9 1.68, 2.11, 3.92; C10-H20 1.09, 1.28, 3.85; C6-H20 3.28, 1.46, 1.08


C/C=C/C(C=O)C(O)O → C/C=C/C=C\O.O=CO (loss of formic acid)

Start (Å)
C -1.17 -2.38 1.28
C -0.67 -1.52 0.17
C 0.03 -0.39 0.34
C 0.51 0.47 -0.79
C 2.01 0.58 -0.71
O 2.61 1.58 -0.41
C -0.16 1.86 -0.78
O -1.53 1.75 -0.95
O 0.10 2.53 0.42
H -0.78 -3.40 1.19
H -0.87 -1.99 2.25
H -2.26 -2.45 1.26
H -0.91 -1.83 -0.84
H 0.26 -0.05 1.34
H 0.26 -0.02 -1.73
H 2.56 -0.35 -0.93
H 0.21 2.44 -1.63
H -1.87 1.24 -0.21
H 1.05 2.65 0.47

Saddle point (Å), 1.26 eV above the start
C -1.45 -1.97 1.50
C -0.80 -1.40 0.28
C 0.26 -0.58 0.31
C 0.92 -0.06 -0.88
C 2.07 0.73 -0.79
O 2.34 1.45 0.22
C -0.24 1.81 -0.93
O -1.47 1.31 -1.05
O 0.11 2.33 0.19
H -1.35 -3.05 1.53
H -1.01 -1.56 2.41
H -2.52 -1.75 1.52
H -1.19 -1.72 -0.68
H 0.67 -0.26 1.27
H 0.72 -0.55 -1.82
H 2.70 0.83 -1.68
H 0.13 2.19 -1.88
H -1.71 0.93 -0.20
H 1.17 2.05 0.38

Product (Å), -0.18 eV from the start
C -1.85 -1.44 1.12
C -0.80 -1.48 0.07
C 0.35 -0.79 0.12
C 1.40 -0.84 -0.88
C 2.43 0.02 -0.96
O 2.65 1.11 -0.20
C -0.80 2.61 -0.06
O -1.51 1.64 -0.62
O 0.26 2.48 0.48
H -2.03 -2.44 1.53
H -1.56 -0.79 1.95
H -2.80 -1.09 0.72
H -0.98 -2.11 -0.80
H 0.53 -0.16 1.00
H 1.37 -1.64 -1.61
H 3.22 -0.13 -1.68
H -1.32 3.57 -0.16
H -1.04 0.79 -0.51
H 1.83 1.41 0.21

Bond lengths, start to saddle to product (Å; atoms in order): C4-C7 1.54, 2.21, 4.18; O9-H19 0.96, 1.11, 1.91; O6-H19 2.08, 1.32, 0.97